Computed reactions and their energies (gas phase, electronic energies; reactants and products apart; closed-shell steps only; from a machine-learned potential)

Cc1ccc([CH2:1][O:2][N:3]=O)cc1 → Cc1ccc([CH:1]=[O:2])cc1.O=[NH:3] (fragmentation): broken C1-H4, O2-N3; formed N3-H4; energy change +8 ± 2 kcal/mol

Cc1ccc([CH2:1][O:2]N=[O:3])[cH:4]c1 → CC1=C[CH:4]([O:3]N=[O:2])C(=[CH2:1])C=C1 ([3,3] sigmatropic shift): broken C1-O2; formed O3-C4; energy change +28 ± 1 kcal/mol

Cc1ccc(C[O:1][N:2]=O)[cH:3]c1 → Cc1ccc(C[OH:1])[c:3]([N:2]=O)c1 (rearrangement): broken O1-N2, C3-H4; formed O1-H4, N2-C3; energy change -6 ± 1 kcal/mol

C/[N:1]=[c:2]1/onc(F)s1.[C-]#[N+]C[C:4]N=[S:3] → [C-]#[N+]C[C:4]1=N[S:3][C:2]2(ON=C(F)S2)[N:1]1C ([3+2] cycloaddition): formed N1-C4, C2-S3; energy change -47 ± 1 kcal/mol

C1=NC[CH:1]2C=C1[O:2][CH2:3][CH2:4]2 → C1=NC[CH:1]=CC1=[O:2].[CH2:3]=[CH2:4] (retro-[4+2] cycloaddition): broken C1-C4, O2-C3; energy change -39 ± 1 kcal/mol

C1=N[CH2:1]C2CCOC1=[CH:2]2 → C1=C2OCCC([CH:1]=N1)[CH2:2]2 ([1,5] hydrogen shift): broken C1-H3; formed C2-H3; energy change -29 ± 1 kcal/mol

C1=N[CH2:1][CH:2]2C=C1OCC2 → C1=[CH:2]CCO/C1=C/N=[CH2:1] (ring opening): broken C1-C2; energy change -46 ± 1 kcal/mol

C1=[N:1][CH2:2]C2CCOC1=[CH:3]2 → C1=C2OCC[C@@H]3[C@H:2]([NH:1]1)[C@H:3]23 (rearrangement): broken C2-H4; formed N1-H4, C2-C3; energy change -24 ± 1 kcal/mol

CC[BH-:3](CN)[O+:2]1C[C:1]1(C)PN → CC[B:3](CN)[O:2]C[CH:1](C)PN (rearrangement): broken C1-O2, B3-H4; formed C1-H4; energy change -63 ± 1 kcal/mol

C[C:1]1(PN)C[O+:2]1[BH-:4]([CH2:3]C)[CH2:5]N → C[C@H:1](C[O:2][BH:4][C@H:3](C)[CH2:5]N)PN (rearrangement): broken C1-O2, C3-H6, B4-C5; formed C1-H6, C3-C5; energy change -56 ± 1 kcal/mol

CC[BH-](CN)[O+:3]1C[C:2]1(PN)[CH3:1] → CC[BH-](CN)[OH+:3]C[C:2](PN)=[CH2:1] (rearrangement): broken C1-H4, C2-O3; formed O3-H4; energy change -17 ± 1 kcal/mol

C[C:1]1(PN)[O+]([BH-:4](CN)[CH2:3]C)[CH2:2]1 → C[C:1](PN)([O+]1[CH2:2][BH-:4]1CN)[CH2:3]C (rearrangement): broken C1-C2, C3-B4; formed C1-C3, C2-B4; energy change -9 ± 1 kcal/mol

C[C@@H]1[O:1][C@@:2]1(Br)C(Cl)=[C:3]=[C:4]=O → C[C@@H]1[O:1][C:4](=O)[C:3]2=C(Cl)[C@@:2]12Br (rearrangement): broken O1-C2; formed O1-C4, C2-C3; energy change -2 ± 1 kcal/mol

O=C=C=C(Cl)[C@@]1(Br)[C@H:2]([CH3:1])[O:3]1 → O=C=C=C(Cl)C(Br)([CH:2]=[CH2:1])[OH:3] (rearrangement): broken C1-H4, C2-O3; formed O3-H4; energy change -12 ± 1 kcal/mol

CO/[CH:3]=N/[OH:4].NCN[N:2]=[CH2:1] → CO[CH:3](N=[O:4])[N:2](NCN)[CH3:1] (addition): broken O4-H5; formed C1-H5, N2-C3; energy change +8 ± 1 kcal/mol

CO/[CH:3]=[N:4]/O.NC[NH:2]N=[CH2:1] → CO[CH2:3][N:4](O)[CH2:1]/N=[N:2]/CN (addition): broken N2-H5; formed C1-N4, H5-C3; energy change -4 ± 1 kcal/mol

C[C:1]#C[O:2][C:3](=S)[NH:4]C → C[CH:1]=C=[O:2].C[N:4]=[C:3]=S (fragmentation): broken O2-C3, N4-H5; formed C1-H5; energy change -16 ± 1 kcal/mol

CC#COC(=[S:1])[NH:2]C → CC#CO/C([SH:1])=[N:2]\C ([1,3] hydrogen shift): broken N2-H3; formed S1-H3; energy change +15 ± 1 kcal/mol

CN[C:3](O[C:2]#C[CH3:1])=[S:4] → CN[C:3]O[C:2](=C=[CH2:1])[SH:4] (rearrangement): broken C1-H5, C3-S4; formed C2-S4, S4-H5; energy change +34 ± 1 kcal/mol

CCC[O:1][C:2](CC)(ON)[CH3:3] → CCC[OH:1].CC[C:2](ON)=[CH2:3] (fragmentation): broken O1-C2, C3-H4; formed O1-H4; energy change +22 ± 1 kcal/mol

CCCO[C:1](C)(CC)[O:2][NH2:3] → CCCO[C:1](C)(CC)[NH2+:3][O-:2] ([1,2] shift of a group): broken C1-O2; formed C1-N3; energy change +19 ± 1 kcal/mol